Calculated reaction energies (gas phase, no zero-point energy; products apart, ions in contact; closed-shell steps only; machine-learned potential)

BC1CN(S)C(=O)C1=O

| product | reaction energy (kJ/mol) |
|---|---|
| BC1=C(O)C(=O)N(S)C1 | -48 ± 3 |
| BC(C=O)CN([S-])C#[O+] | 140 ± 3 |
| BC(=C=O)CN(S)C=O | -12 ± 3 |
| B/C=C\N(S)C(=O)C=O | 86 ± 3 |

C[SiH2]C(C)C(=O)ON

| product | reaction energy (kJ/mol) |
|---|---|
| C/C=C(\O)ON[SiH2]C | 64 ± 2 |
| C[SiH2][C@@H](C)[C@@]1(O)NO1 | 94 ± 2 |
| C[C@@H](C=O)[Si@@H](C)ON | -60 ± 2 |
| C[SiH2]/C(C)=C(\O)ON | 100 ± 2 |
| C[SiH2]C(C)=C=O.NO | 138 ± 2 |

CSC1COCS1

| product | reaction energy (kJ/mol) |
|---|---|
| CS/C=C\OCS | 68 ± 2 |
| CS/C=C/OCS | 66 ± 2 |
| C1CSCO1.C=S | 111 ± 2 |
| C=C(SC)SCO | 26 ± 2 |
| CC1COCSS1 | -39 ± 2 |

C=C[Si](C)(CCF)CC(C)=O

| product | reaction energy (kJ/mol) |
|---|---|
| C=C[Si](C)(CCF)OC(=C)C | -40 ± 3 |
| C=C1C[Si](C)(CCF)CCO1 | 29 ± 3 |
| C=C[Si](C)(C=C)CC(C)=O.F | 63 ± 3 |
| C=C[Si](C)(/C=C(/C)O)CCF | 46 ± 3 |
| CC1=C[Si@@](C)(CCF)[C@@H](C)O1 | 8 ± 3 |
| CC1=C[Si](C)(CCF)CCO1 | -4 ± 3 |

COC(C)([O-])CC(C)=O

| product | reaction energy (kJ/mol) |
|---|---|
| C=C(C)[O-].COC(C)=O | -1 ± 2 |
| C=C([O-])CC(C)(O)OC | -11 ± 2 |
| COC(C)(O)/C=C(\C)[O-] | 34 ± 2 |
| COC(C)(O)/C=C(/C)[O-] | -28 ± 2 |
| [CH2-]C(O)(CC(C)=O)OC | 152 ± 2 |
| COC1(C)CO1.C[C-]=O | 290 ± 2 |

COC([O-])(CCl)Cc1ccc(C#N)cc1

| product | reaction energy (kJ/mol) |
|---|---|
| COC(=O)CCl.[CH2-]c1ccc(C#N)cc1 | 34 ± 4 |
| COC(O)([CH-]c1ccc(C#N)cc1)CCl | 33 ± 4 |
| C=C(O)Cc1ccc(C#N)cc1.C=O.[Cl-] | -23 ± 4 |